Lowest calculated barriers found (gas phase, electronic energies; products apart; closed-shell steps only; machine-learned potential, ±0.6 kcal/mol)

Start: CC=C=C(C)C(C)CN
- C/C=C\C(C)=C\C.C=N: ΔE 12 kcal/mol, barrier 46 kcal/mol
- C/C=C\N.CC#CCC: ΔE 19 kcal/mol, barrier 58 kcal/mol
- C=CCN.CC#CCC: ΔE 26 kcal/mol, barrier 60 kcal/mol
- C=C(C)C(C)=C=CC.N: ΔE 9 kcal/mol, barrier 70 kcal/mol
- C=N.CC=C=C(C)CC: ΔE 22 kcal/mol, barrier 104 kcal/mol

Start: C=C(C)C(C)(C)OC(C)=O
- CC(=O)OCC(C)=C(C)C: ΔE 2 kcal/mol, barrier 41 kcal/mol
- C=C1CC(C)(O)OC1(C)C: ΔE 3 kcal/mol, barrier 56 kcal/mol
- C=C1OC(C)(C)C(C)(C)O1: ΔE 7 kcal/mol, barrier 58 kcal/mol
- C=C1COC(C)OC1(C)C: ΔE 17 kcal/mol, barrier 72 kcal/mol
- C=C(C)C(C)(C)O.C=C=O: ΔE 39 kcal/mol, barrier 78 kcal/mol
- CC1(C)CC(=O)OC1(C)C: ΔE -19 kcal/mol, barrier 89 kcal/mol
- C=C(C)C(C)(C)OC.[C-]#[O+]: ΔE 28 kcal/mol, barrier 111 kcal/mol

Start: O=C1ONC(SS)/C1=C(/S)Br
- OC1=C(C(=S)Br)C(SS)NO1: ΔE 3 kcal/mol, barrier 7 kcal/mol

Start: COCC(=N)C(N)C=N
- COCC(=N)/C(N)=C\N: ΔE -3 kcal/mol, barrier 61 kcal/mol
- COCC(=N)[C@@H]1N[C@@H]1N: ΔE 14 kcal/mol, barrier 66 kcal/mol
- CO/C=C(/N)C(N)C=N: ΔE 6 kcal/mol, barrier 88 kcal/mol
- COC.N#CC(N)C=N: ΔE 14 kcal/mol, barrier 95 kcal/mol

Start: C/C=N\C=C=NCC
- C=C/N=C\C=N\CC: ΔE -7 kcal/mol, barrier 33 kcal/mol
- CC/N=C1/C=NCC1: ΔE -29 kcal/mol, barrier 69 kcal/mol

Start: COC1(C)COC=C=C1F
- C#C/C(F)=C(/C)OC.C=O: ΔE 11 kcal/mol, barrier 42 kcal/mol
- C=O.CC1=C(F)C=COC1: ΔE -29 kcal/mol, barrier 49 kcal/mol
- C#C[C@@H](F)[C@](C)(C=O)OC: ΔE -16 kcal/mol, barrier 52 kcal/mol
- C=C=C(F)C(C)(C=O)OC: ΔE -15 kcal/mol, barrier 67 kcal/mol
- C=C1COC=C=C1F.CO: ΔE 20 kcal/mol, barrier 69 kcal/mol

Start: CNC1CN=C=CN1
- C=CNC.N#CC=N: ΔE -23 kcal/mol, barrier 30 kcal/mol
- C/N=C/CN=C=CN: ΔE -15 kcal/mol, barrier 63 kcal/mol

Start: C=CC(CC)CC=O
- C=COC/C=C/CC: ΔE 16 kcal/mol, barrier 48 kcal/mol
- CCC1=CCC(O)C1: ΔE -11 kcal/mol, barrier 61 kcal/mol
- CCC1CCC(=O)C1: ΔE -24 kcal/mol, barrier 66 kcal/mol
- CC[C@@H]1C=CO[C@H]1C: ΔE -6 kcal/mol, barrier 66 kcal/mol
- CCC1=CCOCC1: ΔE -4 kcal/mol, barrier 66 kcal/mol
- O=CCC1CCCC1: ΔE -16 kcal/mol, barrier 105 kcal/mol

Start: OO[C@@H](CCl)[C@@H]1CC=C1F
- C=C/C(F)=C/C(CCl)OO: ΔE -10 kcal/mol, barrier 36 kcal/mol
- C=C/C(F)=C\C(CCl)OO: ΔE -9 kcal/mol, barrier 41 kcal/mol
- F[C@]12CC[C@H]1[C@H](CCl)OO2: ΔE -26 kcal/mol, barrier 57 kcal/mol

Start: O=C1C(O)(O)C1(S)Cl
- O=C(O)/C(O)=C(/S)Cl: ΔE -52 kcal/mol, barrier 7 kcal/mol
- Cl.O=C=C(S)C(=O)O: ΔE -42 kcal/mol, barrier 19 kcal/mol

Start: CC1OC(=O)S1
- CC=S.O=C=O: ΔE -6 kcal/mol, barrier 34 kcal/mol
- CC=O.O=C=S: ΔE -2 kcal/mol, barrier 35 kcal/mol

Start: CCNC1(NC)CO1
- CC/N=C(/CO)NC: ΔE -22 kcal/mol, barrier 13 kcal/mol
- CCN/C(=N\C)OC: ΔE -18 kcal/mol, barrier 47 kcal/mol
- CC/N=C(\NC)OC: ΔE -18 kcal/mol, barrier 50 kcal/mol
- CC[NH2+]C1(NC)[CH-]O1: ΔE 63 kcal/mol, barrier 71 kcal/mol